Computed activation energies (electronic energies, gas phase; relative to separate molecules; closed-shell steps only; machine-learned potential)

product, barrier (kJ/mol)

C[C@@H]1P[C@H]1O
CC(P)C=O	175 ± 8
C/C=C(/O)P	235 ± 9
CC1C=P1.O	243 ± 2  (loss of water)
C=CC(O)P	261 ± 1
CC1=[PH]=C1.O	331 ± 2  (loss of water)

CNC#CN(N)CCOC
CN/C=[C-]/[N+](=N)CCOC	163 ± 3  ([1,4] hydrogen shift)
C/N=C\[C]N(N)CCOC	281 ± 3  ([1,2] hydrogen shift)

C1=NOCON1.C1S[C@@H]2P[C@H]12
C1ONCN(P2[C@@H]3CS[C@@H]32)O1	285 ± 3  (addition)

CC(=O)/[NH+]=C(/C)C(C)(C)C
C.CC1=[NH+]C(=O)CC1(C)C	361 ± 3  (loss of methane)
CC1=[NH+]C(C)OCC1(C)C	364 ± 9

CB(C1CO1)C(C)(C)C
C=COB(C)C(C)(C)C	131 ± 3

NC(Cl)(Cl)N=O
N/C(Cl)=[N+](\[O-])Cl	110 ± 2  ([1,2] shift of a group)
N=C(Cl)N(O)Cl	124 ± 2
Cl.N=C(Cl)N=O	147 ± 2  (loss of hydrogen chloride)
N/C(Cl)=N/OCl	227 ± 9  ([1,3] shift of a group)